Calculated relative energies of isomers, kJ/mol (gas phase, no zero-point energy; best shapes found; machine-learned potential)

isomer,energy
C[C@H]1[C@@H](CO)CCN[C@@H]1C,0
C/C=N/CCC(CC)CO,41 ± 3
C=C[C@@H](C)[C@@H](CO)CCN,84 ± 3
[CH2-][NH+]1CC(CO)C(C)C1C,271 ± 3
C[C@@H]1[C@@H](C)[NH2+]C[CH-][C@@H]1CO,288 ± 3

---

isomer,energy
C/C(CC#N)=[NH+]\[O-],0
CC(=N)CC#[N+][O-],62 ± 2
CC12CC1=NON2,340 ± 2

---

isomer,energy
CC(=O)N1C=[N+]=CCC1,0
C=[N+](CCC#N)C(C)=O,45 ± 3
C=[N+](CC=C=N)C(C)=O,128 ± 3
CC(=O)[NH+]1CC=C=NC1,235 ± 3

---

isomer,energy
N=C1S[C@]12S[C@@H]2F,0
FC1S/C1=C1/NS1,106 ± 2
FC1S/C1=C1N=[SH]/1,220 ± 2

---

isomer,energy
[OH+]=CCOc1ccccc1,0
OC/C=[O+]/c1ccccc1,3 ± 2
[OH2+]/C=C/Oc1ccccc1,87 ± 2
[OH2+]C[C]Oc1ccccc1,215 ± 2

---

isomer,energy
C[C@@H](S)[C@@](C)(Cl)C=N,0
C[C@@H](Cl)[C@H](S)CC=N,5 ± 2
C[C@H](N)[C@](C)(Cl)C=S,14 ± 2
C[C@]1(Cl)[C@@H](N)C[C@H]1S,15 ± 2
C[C@H](Cl)[C@@H](N)CC=S,18 ± 2
C[C@]1([C@H](N)Cl)C[C@H]1S,28 ± 2

---

isomer,energy
C=C(/C=N\C=O)OC,0
CO[C@]12C=N[C@H](C1)O2,103 ± 2
COC1=CN2OC2C1,167 ± 2

---

isomer,energy
CC1=C(F)CCNC1,0
C=C(C)C(=N)CCF,33 ± 2
C=C(C)C1(F)CCN1,68 ± 2
CC1(C)N2CCC21F,128 ± 2

---

isomer,energy
CN=C=NC1=NCCN1,0
C/C=N/C(=N)N=C=NC,55 ± 3
CCN(C#N)N(C)C#N,134 ± 3
CCN1N=C1N=C=NC,259 ± 3
C/C=[N+]1/[N-]C1N=C=NC,306 ± 3
C=[N+]=C=N/C([NH-])=N\CC,313 ± 9

---

isomer,energy
C=C1S/C1=N\C,0
C/N=C1/CC1=S,83 ± 2
C=NC1=C(S)C1,109 ± 2